Computed reactions, easiest found (electronic energies, gas phase; reactants and products apart; from a machine-learned potential)

product, barrier, reaction energy (kcal/mol)

BC.C[Si](C)(C)/C=C/CCl
C=CC[Si](C)(C)C.CBCl	10.3 ± 0.7	-38.8 ± 0.7
CBC(Cl)/C=C/[Si](C)(C)C.[H][H]	23.6 ± 0.7	1.3 ± 0.7
C/C=C/[Si](C)(C)C.CBCl	41.1 ± 0.8	-40.3 ± 0.7

---

BC.ClC/C=C/C1CCC1
CBC(CCCl)C1CCC1	-4.9 ± 0.7	-31.3 ± 0.7

---

BC.CO/C=C/CCl
CBC(CCl)COC	-4.1 ± 0.6	-31.0 ± 0.6
C=CCOC.CBCl	8.7 ± 0.6	-33.2 ± 0.6
B[C@@H](CCl)[C@@H](C)OC	19.4 ± 0.6	-17.6 ± 0.6
B[C@@H](OC)[C@@H](C)CCl	31.2 ± 0.6	-15.5 ± 0.6

---

BC.O=C(O)/C=C/CCl
CBC(CCCl)C(=O)O	-2.9 ± 0.6	-37.3 ± 0.6
CBC(CCl)CC(=O)O	-0.5 ± 0.6	-31.8 ± 0.6
CBOC(=O)/C=C/CCl.[H][H]	17.9 ± 0.6	-23.2 ± 0.6

---

BC.C#C/C=C\CCl
CB/C=C/C=C\CCl	0.8 ± 0.6	-52.4 ± 0.6
CBC=C=CCCCl	29.9 ± 0.6	-41.2 ± 0.6

---

C=P(C)(C)C.CC(=O)O/C=C\CCl
CC(=O)OC(/C=C\Cl)P(C)(C)(C)C	22.0 ± 0.9	1.4 ± 0.9

---

C=P(C)(C)C.N#C/C=C/CCl
CP1(C)(C)CC(CCl)C1C#N	3.1 ± 0.8	-21.3 ± 0.8

---

C=P(C)(C)C.ClC/C=C/c1cccs1
CP1(C)(C)CC(CCl)C1c1cccs1	15.2 ± 1.1	-13.9 ± 1.0

---

CC(=O)C/C=C/CCl.O=[N+]([O-])O
CC(=O)C[C@@H]1ON(O)O[C@H]1CCl	32.0 ± 0.8	-11.5 ± 0.9
CC1(C/C=C/CCl)OON(O)O1	55.2 ± 0.8	51.3 ± 0.9

---

CC(=O)O/C=C/CCl.O=[N+]([O-])O
CC(=O)O[C@@H]1ON(O)O[C@H]1CCl	32.6 ± 0.8	-11.9 ± 0.8
CC(=O)ON(O)OC(C=O)CCl	66.6 ± 0.9	0.0 ± 0.8
CC1(O/C=C/CCl)OON(O)O1	68.4 ± 0.8	62.7 ± 0.9
CC(=O)O/C=C/ON(O)OCCl	91.4 ± 2.2	18.5 ± 0.8

---

FC(F)/C=C/CCl.O=[N+]([O-])O
ON1O[C@@H](CCl)[C@H](C(F)F)O1	29.4 ± 0.8	-9.8 ± 0.8
C=CC(O[N+](=O)[O-])C(F)F.Cl	39.7 ± 0.8	4.3 ± 0.8

---

C=CCCl.O=[N+]([O-])O
ON1OCC(CCl)O1	28.0 ± 0.6	-10.6 ± 0.6
CC(CCl)O[N+](=O)[O-]	30.5 ± 0.6	-19.6 ± 0.6